Isomers by computed energy, kcal/mol (gas phase, no zero-point energy; best shapes found; machine-learned potential, ±0.6 kcal/mol)

isomer,energy
C[C@@H]1CN[C@](O)(CF)O1,0
CCOC/N=C(/O)CF,19
C=NC(O)(CF)OCC,20

isomer,energy
CC(=N)C=O,0
CC1=NC1O,27
C[C]NC=O,32

isomer,energy
CCC1=CCC(=O)C1C,0
CCC1=CC=C(O)C1C,11
C=C/C(CC)=C(/C)C=O,21
C/C=C1/[C@H]2C[C@@]2(O)[C@H]1C,46

isomer,energy
CC(=N)C#N,0
C=C(N)C#N,2
N#CC1CN1,19

isomer,energy
CNC(=S)CCC(=O)O,0
CSC(=N)CCC(=O)O,9
CSC1=NC(O)(O)CC1,13
CSC(=N)CC=C(O)O,33

isomer,energy
C=C(CCO)B(Cl)C(C)(C)O,0
CC12CCC(Cl)[B-]1(CCO)[OH+]2,11
C=C(Cl)B(CCO)C(C)(C)O,29

isomer,energy
COC(=O)/C=C(\N)CN,0
COC(=O)CC(=N)CN,9
COC(=O)C/C(N)=C\N,11
CO/C(O)=C\C(=N)CN,33
COC1(O)CC(CN)=N1,38

isomer,energy
CC(F)C(=N)P(C)C,0
CP(C)C(=N)CCF,2
C=C(NCF)P(C)C,5
CP(C)/C(N)=C\CF,6

isomer,energy
CC(=N)CCCOC(=O)O,0
N/C(=C\CCO)CC(=O)O,7
N=C(CCCO)CC(=O)O,9

isomer,energy
CS(=O)(=O)CC=N,0
CS(=O)(O)=CC=N,39
C=S(C)(=O)OC=N,47
C=S(=O)(O)CC=N,47
CS1(=O)(O)CC=N1,59